Calculated reactions (gas phase, electronic energies; relative to separate molecules)

C(=[O:3])[O:4][OH:5].C=[C:2]=[CH2:1] → C([OH:3])=[O:4].C=[C:2]1[CH2:1][O:5]1 (exchange): broken O4–O5, O5–H6; formed C1–O5, C2–O5, O3–H6; activation energy 19.2 ± 0.3 kcal/mol

C(=[CH2:1])=[CH2:2].OO[CH:4]=[O:3] → OO[CH:4]([CH2:1]C#[CH:2])[OH:3] (addition): broken C2–H5; formed C1–C4, H5–O3; activation energy 39.0 ± 0.3 kcal/mol

C=[C:2]=[CH:1]CN.c1cc[cH:4]c([OH:3])c1 → C=[CH:2][C@@H:1](CN)[C@@H:4]1C=CC=CC1=[O:3] (addition): broken O3–H5; formed C1–C4, C2–H5; activation energy 37.2 ± 0.9 kcal/mol

BrC=[C:1]=[CH2:2].Oc1c[cH:4]cc[cH:3]1 → OC1=C[C@H:4]2C=C[C@@H:3]1[CH2:2]/[C:1]2=C\Br ([4+2] cycloaddition): formed C1–C4, C2–C3; activation energy 30.8 ± 0.8 kcal/mol

BrC=[C:1]=[CH2:2].c1cc[cH:4]c([OH:3])c1 → Br/C=[C:1](\[CH3:2])[CH:4]1C=CC=CC1=[O:3] (addition): broken O3–H5; formed C1–C4, C2–H5; activation energy 31.4 ± 0.8 kcal/mol

C=[C:2]=[CH:1]Br.c1cc[cH:4]c([OH:3])c1 → C=[CH:2][C@@H:1](Br)[C@@H:4]1C=CC=CC1=[O:3] (addition): broken O3–H5; formed C1–C4, C2–H5; activation energy 35.1 ± 0.8 kcal/mol

Br[CH:1]=C=[CH2:2].Oc1cc[cH:4][cH:3]c1 → OC1=C[CH2:3][C@@H:4]([C@H:1](Br)C#[CH:2])C=C1 (addition): broken C2–H5; formed C1–C4, H5–C3; activation energy 55.3 ± 0.8 kcal/mol

Br[CH:1]=C=[CH2:2].Oc1cc[cH:4][cH:3]c1 → OC1=C[CH:3]([CH2:2]C#[C:1]Br)[CH2:4]C=C1 (addition): broken C1–H5; formed C2–C3, H5–C4; activation energy 55.8 ± 0.8 kcal/mol